Easiest reactions found, calculated (gas phase, electronic energies; reactants and products apart; machine-learned potential)

Start: C1=NCSN=N1.N#CC=C=CN
* N#C/C=C(\C=N)N1NC=NCS1, barrier 1.23 ± 0.04 eV   ΔE = -1.67 ± 0.04 eV
* N=C(C=C=CN)C1N=CSN=N1, barrier 1.60 ± 0.04 eV   ΔE = -0.67 ± 0.04 eV

Start: C1=CCC=C1.C=C=COC
* CO/C=C1\C[C@H]2C=C[C@@H]1C2, barrier 0.82 ± 0.02 eV   ΔE = -1.77 ± 0.02 eV
* C=C1[C@H](OC)[C@H]2C=C[C@@H]1C2, barrier 0.93 ± 0.02 eV   ΔE = -1.70 ± 0.02 eV
* C=C(COC)C1C=CC=C1, barrier 1.60 ± 0.02 eV   ΔE = -1.48 ± 0.02 eV
* C=C=COCC1C=CCC1, barrier 2.55 ± 0.02 eV   ΔE = -0.92 ± 0.02 eV

Start: C=C(CC)[C@](N)(O)[C@@](C)(N)F
* C=C(CC)C(=O)C(C)(N)F.N, barrier 1.77 ± 0.03 eV   ΔE = 0.45 ± 0.03 eV
* C=C(CC)C(N)(O)C(C)=N.F, barrier 2.04 ± 0.03 eV   ΔE = 0.52 ± 0.03 eV
* C=C(CC)[C@@](N)(F)[C@](C)(N)O, barrier 2.56 ± 0.04 eV   ΔE = -0.06 ± 0.03 eV
* C=C(F)C(N)(O)C(=C)CC.N, barrier 3.53 ± 0.03 eV   ΔE = 1.19 ± 0.03 eV